Loss of acetaldehyde: 9 computed examples (gas phase, electronic energies; products apart; closed-shell steps only)

reaction energy in kcal/mol
- C=COC(C)(C#N)CCO → C/C(C#N)=C/CO.CC=O: 1.5 ± 0.7
- C=C[C@@H](OS)N(C)O[C@@H](C)O → C=CC(OS)N(C)O.CC=O: 16.6 ± 0.8
- C=COC(=O)CC(C)=O → CC(=O)C=C=O.CC=O: 19.4 ± 0.4
- C=COC(=O)CC1CCC1 → CC=O.O=C=CC1CCC1: 26.6 ± 0.4
- C=COC(=O)CCOC → CC=O.COCC=C=O: 27.4 ± 0.4
- C/C=C(/CC)C(=O)OCC → CC=O.CCC(=C=O)CC: 30.5 ± 0.4
- C=COC(=O)CN(C)C → CC=O.CN(C)C=C=O: 31.2 ± 0.6
- C=CCCC(=O)OC=C → C=CCC=C=O.CC=O: 28.1 ± 0.4
- C/C=C(/CC)C(=O)OCC → C/C=C(\[C]O)CC.CC=O: 83.0 ± 0.4